Computed reactions, easiest found (gas phase, no zero-point energy; products apart; closed-shell steps only; from a machine-learned potential)

Reactions of CC1N=C(F)OO1
→ CC(=O)NC(=O)F: barrier 31 ± 2 kcal/mol   energy change -94 ± 1 kcal/mol

---

Reactions of C[C@H]1CCNSN[C@@H]1C=N
→ C[C@@H](CCN)[C@@H](C=N)N=S: barrier 48 ± 1 kcal/mol   energy change 26 ± 2 kcal/mol
→ C[C@H]1CCN2SN[C@@H]1[C@@H]2N: barrier 59 ± 1 kcal/mol   energy change -10 ± 1 kcal/mol
→ C[C@@H](CCN=S)[C@H](N)C=N: barrier 63 ± 1 kcal/mol   energy change 22 ± 2 kcal/mol
→ C=C[C@H](C)[C@@H](C=N)NSN: barrier 82 ± 1 kcal/mol   energy change 10 ± 1 kcal/mol
→ C#N.CC1CCNSNC1: barrier 103 ± 1 kcal/mol   energy change 11 ± 1 kcal/mol  (loss of hydrogen cyanide)
→ C=NSNC(C=N)C(C)C: barrier 104 ± 1 kcal/mol   energy change 14 ± 1 kcal/mol

---

Reactions of C=C(C)C[SiH2]NC
→ C=C(C)C.CN=[SiH2]: barrier 53 ± 1 kcal/mol   energy change 51 ± 1 kcal/mol
→ CN[Si@@H]1C[C@H](C)C1: barrier 66 ± 1 kcal/mol   energy change -6 ± 1 kcal/mol
→ CC1C[SiH2]N(C)C1: barrier 82 ± 1 kcal/mol   energy change -9 ± 1 kcal/mol
→ C=C(C)C[SiH3].C=N: barrier 83 ± 1 kcal/mol   energy change 42 ± 1 kcal/mol
→ CC1(C)CN[SiH2]C1: barrier 94 ± 1 kcal/mol   energy change -17 ± 1 kcal/mol

---

Reactions of C=C=C(O)C(O)(CC)CO
→ CCC1(O)C[OH+]C(C)=C1[O-]: barrier 62 ± 1 kcal/mol   energy change 26 ± 1 kcal/mol
→ CCC1(CO)OC(C)=C1O: barrier 80 ± 1 kcal/mol   energy change 0 ± 1 kcal/mol
→ C=C=C=O.CCC(O)CO: barrier 95 ± 1 kcal/mol   energy change 25 ± 1 kcal/mol
→ C=C=C(O)C(O)CC.C=O: barrier 98 ± 1 kcal/mol   energy change 25 ± 1 kcal/mol  (loss of formaldehyde)

---

Reactions of CN(N)/C=C(/Cl)C(=S)C(=O)O
→ CN1C=C(Cl)C(C(=O)O)SN1: barrier 45 ± 1 kcal/mol   energy change -6 ± 1 kcal/mol

---

Reactions of C[C@H](F)[C@@H](N)O
→ CC(F)C=O.N: barrier 43 ± 1 kcal/mol   energy change 15 ± 1 kcal/mol  (loss of ammonia)
→ CC(F)C=N.O: barrier 60 ± 1 kcal/mol   energy change 16 ± 1 kcal/mol  (loss of water)

---

Reactions of CCC(=O)CNS
→ CCC1(O)CNS1: barrier 47 ± 1 kcal/mol   energy change 13 ± 1 kcal/mol
→ CC/C(O)=C\NS: barrier 70 ± 1 kcal/mol   energy change 14 ± 1 kcal/mol  ([1,3] hydrogen shift)
→ C/C=C(/O)CNS: barrier 73 ± 1 kcal/mol   energy change 14 ± 1 kcal/mol  ([1,3] hydrogen shift)
→ CCC(=O)C(N)S: barrier 94 ± 2 kcal/mol   energy change -11 ± 1 kcal/mol

---

Reactions of CS(=O)(=O)C#N
→ [C-]#[N+]S(C)(=O)=O: barrier 43 ± 1 kcal/mol   energy change 12 ± 1 kcal/mol  ([1,2] shift of a group)
→ C=S(=O)(O)C#N: barrier 65 ± 1 kcal/mol   energy change 45 ± 1 kcal/mol  ([1,3] hydrogen shift)
→ N#CC[SH](=O)=O: barrier 109 ± 1 kcal/mol   energy change -2 ± 1 kcal/mol